Isomers, calculated energies in eV (electronic energies, gas phase; best shapes found; ±0.02 eV)

| isomer | energy |
|---|---|
| CC1CSSSC1=N | 0.00 |
| CC(C#N)CSSS | 0.04 |
| CC1=C(N)SSSC1 | 0.20 |
| CCCSSSC#N | 0.26 |
| CC1CS(=S)SC1=N | 0.59 |
| CC1CSS(=S)C1=N | 0.70 |
| CC(C=S)C(=N)SS | 0.85 |
| CC(=C=N)CSSS | 1.09 |

---

| isomer | energy |
|---|---|
| C=C1C[C@](C)(O)N[C@]1(C)N | 0.00 |
| C=C1C[C@](N)(O)C[C@@]1(C)N | 0.03 |
| C/C(N)=C1/CNC(C)(O)C1 | 0.09 |
| C=C1C[C@](C)(O)NC[C@H]1N | 0.22 |
| C=C(N)C(=C)CC(C)(N)O | 0.52 |